Loss of methanol: 12 computed examples (gas phase, electronic energies; products apart; closed-shell steps only)

barrier, reaction energy in kcal/mol
C=C1OC(O)(OC)C1=C>>C=C1OC(=O)C1=C.CO  41 ± 1  4 ± 1
CO[C@]1(O)CC[C@H](C)C1>>CC1CCC(=O)C1.CO  46 ± 1  9 ± 1
CO[C@]1(O)CC[C@@](C)(N)C1>>CC1(N)CCC(=O)C1.CO  46 ± 1  11 ± 1
COC(=O)C(=O)CO>>CO.O=C1COC1=O  57 ± 1  29 ± 1
COC1CON1>>C1=NOC1.CO  59 ± 1  10 ± 1
CC/C(F)=C(/CC)COC>>C=C(CC)/C(F)=C/C.CO  66 ± 1  12 ± 1
COCCC=C=O>>C=CC=C=O.CO  71 ± 1  13 ± 1
C=COC(C)(C)OC>>C=COC(=C)C.CO  71 ± 1  23 ± 1
COC1(OC)CSCP1>>CO.COC1=[PH]=CSC1  74 ± 1  72 ± 2
C=C[C@@]1(OC)C[C@@H](O)C1>>C=C=C1CC(O)C1.CO  79 ± 1  30 ± 1
COC/C=N/CCl>>C=C=NCCl.CO  81 ± 1  22 ± 1
CO[C@]1(O)CC[C@H](C)C1>>CC1C=C(O)CC1.CO  101 ± 1  21 ± 1